Calculated reactions, lowest barriers found (gas phase, no zero-point energy; reactants and products apart; closed-shell steps only; ±0.03 eV)

reaction, barrier, reaction energy (eV)
C=COC(=C)Cl.CC#CSN >> C=C=C(CC(Cl)OC=C)SN  1.49  -1.15
C=COC(=C)Cl.CC#CSN >> C=C=C(SN)C(C)OC(=C)Cl  1.64  -1.09
C=COC(=C)Cl.CC#CSN >> C=C=C(SN)C(C)(Cl)OC=C  1.66  -1.17
C=CC(C)(C)NC=N >> C=CC(C)(C)/N=C/N  2.00  -0.04
C=CC(C)(C)NC=N >> C=CC(=C)C.N=CN  2.39  +0.62
C=CC(C)(C)NC=N >> C=C=C(C)C.N=CN  2.77  +1.20
C=CC(C)(C)NC=N >> CC1NC=NC1(C)C  2.89  -0.76
C=CC(C)(C)NC=N >> CC1(C)CCNC=N1  3.13  -0.75
C=CC(C)(C)NC=N >> C.C=C/C(C)=N\C=N  4.51  +0.74
C=CC(C)(C)NC=N >> C.C=C/C(C)=N/C=N  4.54  +0.76
CC1=CSC1C.C[C@H]1N[C@@H]1SN >> C[C@@H]1SC[C@]1(C)[C@]1(C)N[C@@H]1SN  3.90  -0.94
CO[C@H](N)[C@@H](CN)[C@@H](C)Cl >> C/C=C(/CN)C(N)OC.Cl  2.50  +0.92
CO[C@H](N)[C@@H](CN)[C@@H](C)Cl >> C=N.CO[C@H](N)C[C@@H](C)Cl  4.68  +1.06
CO[C@H](N)[C@@H](CN)[C@@H](C)Cl >> C.C[C@@H](Cl)[C@H](CN)C(N)=O  4.72  -0.81
CO[C@H](N)[C@@H](CN)[C@@H](C)Cl >> CO[C@@H]([C@@H](C)Cl)[C@@H](N)CN  5.09  +0.24
C#COC(O)=C=C(C)CS >> CC(C#CO)(C=C=O)CS  1.01  -1.29
C#COC(O)=C=C(C)CS >> C=C=O.CC(=C=C=O)CS  1.10  -1.23
C#COC(O)=C=C(C)CS >> C#CO.CC(=C=C=O)CS  1.91  +0.22
COC1CCC=NC1 >> C=NCC/C=C\OC  4.00  +0.96